Calculated relative energies of isomers, eV (electronic energies, gas phase; best shapes found; machine-learned potential)

CC(=O)CC(=C=NN)C(=O)Cl < CC(=O)CN(N)C#CC(=O)Cl < C=C(C)OOC(Cl)=C=C=NN
0.00, 1.13 ± 0.03, 4.96 ± 0.03

CC1(C)CC(O)CO1 < C[C@H]1CO[C@@H](CO)C1 < C[C@H]1CO[C@H](CO)C1 < C=C(C)CC(O)CO
0.00, 0.16 ± 0.01, 0.18 ± 0.01, 0.53 ± 0.01

CCC(C)(C)C(=O)Cl < CC/C(C)=C(\Cl)OC < CC/C(Cl)=C(\C)OC < COC(Cl)C1(C)CC1
0.00, 1.33 ± 0.02, 1.40 ± 0.02, 1.50 ± 0.02

CCCCSC(=O)OC < COC(=O)C(C)CCS < CO[C@]1(O)SCC[C@H]1C ≈ CO[C@]1(O)SCC[C@@H]1C
0.00, 0.03 ± 0.03, 0.39 ± 0.03, 0.39 ± 0.03

CS[C@@H]1O[C@@](C)(O)C[C@H]1O < CS[C@H](O)[C@H](O)CC(C)=O < CS[C@H](O)[C@H](O)/C=C(/C)O < C=C(O)C[C@@H](O)[C@@H](O)SC
0.00, 0.11 ± 0.03, 0.50 ± 0.03, 0.73 ± 0.03

O=C(/C=C(/[O-])O)CO < O=C([O-])CC(=O)CO < O=C1CC([O-])(O)CO1 < O=C(O)C/C([O-])=C/O < O=C1COC([O-])(O)C1
0.00, 0.33 ± 0.01, 0.97 ± 0.01, 1.00 ± 0.01, 1.29 ± 0.01